Lowest calculated barriers found (gas phase, no zero-point energy; ±0.4 kcal/mol)

From C=C(C)CC(=C=O)C(C)=O
→ CC(=O)[C@@]12C[C@]1(C)CC2=O: activation energy 24.8 kcal/mol, reaction energy 4.8 kcal/mol
→ C=C(C)COC#CC(C)=O: activation energy 59.1 kcal/mol, reaction energy 45.4 kcal/mol
→ C=C(C)C/C(C=O)=C1/CO1: activation energy 66.2 kcal/mol, reaction energy 36.8 kcal/mol
→ CC1=CC(=O)/C(=C(\C)O)C1: activation energy 71.5 kcal/mol, reaction energy -18.1 kcal/mol
→ C=C1CC(=O)/C(=C(/C)O)C1: activation energy 75.8 kcal/mol, reaction energy -16.6 kcal/mol

* * *

From C#CC(=C=O)CCl
→ C#CC(=C)C(=O)Cl: activation energy 35.4 kcal/mol, reaction energy -10.7 kcal/mol
→ C=C1C(=O)C=C1Cl: activation energy 59.5 kcal/mol, reaction energy -14.8 kcal/mol
→ C#CC1=C(O)C1Cl: activation energy 97.0 kcal/mol, reaction energy 33.0 kcal/mol